Calculated reactions (electronic energies, gas phase; from a machine-learned potential)

product, barrier (eV)

Start: COC(=O)C1C=C1S(C)=O
COC(=O)/C=C\C#S(C)=O	1.38 ± 0.03  (ring opening)
COC(=O)C=C=COSC	1.89 ± 0.03
COC(=O)C1[C-]=C1[S+](C)O	2.23 ± 0.03  ([1,4] hydrogen shift)
CO/C([O-])=C1C=C\1[S+](C)O	2.27 ± 0.03  ([1,4] hydrogen shift)
COC12OC3[C-](C31)[S+](C)O2	2.29 ± 0.03
C.CO/C([O-])=C1C=C\1[S+]=O	2.69 ± 0.09  (loss of methane)

* * *

Start: C[C@@](N)(O)[C@]1(C)COCO1
CC(=O)C1(C)COCO1.N	2.03 ± 0.03  (loss of ammonia)
CC(=N)C1(C)COCO1.O	2.51 ± 0.03  (loss of water)
C=C(O)C1(C)COCO1.N	3.64 ± 0.03  (loss of ammonia)
C.CC1(C(N)=O)COCO1	3.65 ± 0.03  (loss of methane)

* * *

Start: CC(=O)NC1C=C1C(C)=O
CC(=N)OC1C=C1C(C)=O	1.32 ± 0.03  ([3,3] sigmatropic shift)
CC1=N[C@@H]2/C(=C(/C)O)[C@@H]2O1	1.50 ± 0.03
CC(=N)OC1(C(C)=O)C=C1	1.70 ± 0.03  ([3,3] sigmatropic shift)
CC(=O)C1=CC1/N=C(\C)O	2.01 ± 0.03  ([1,3] hydrogen shift)
CC(=N)O.CC(=O)C1=C=C1	2.35 ± 0.03
C=C1N[C@@H]2C[C@]2(C(C)=O)O1	2.53 ± 0.03

* * *

Start: F[C@@H]1C(N2OS2)=C[C@H]1[SiH3]
O=S=NC1=C[C@@H]([SiH3])[C@@H]1F	0.48 ± 0.09  (ring opening)
F/C=C(/C=C/[SiH3])N1OS1	1.34 ± 0.03  (ring opening)